[R]NC(=O)NCF ([1,3] hydrogen shift): calculated barriers against R (gas phase, electronic energies; lowest routes found; machine-learned potential, ±0.6 kcal/mol)

R = allyl: C=CCNC(=O)NCF → C=CC[NH2+]/C([O-])=N/CF

| R | barrier (kcal/mol) | reaction energy (kcal/mol) |
|---|---|---|
| tert-butyl | 47.0 | 29.7 |
| allyl | 49.2 | 31.6 |
| cyclopropyl | 50.2 | 34.2 |
| aminomethyl | 51.1 | 33.1 |
| oxiranyl | 53.2 | 34.9 |